[R]c1c[nH]c(=O)nc1N: calculated barriers for 12 substituents R (gas phase, electronic energies; closed-shell steps only; lowest routes found; ±3 kJ/mol)

R = methoxycarbonyl: COC(=O)c1c[nH]c(=O)nc1N → COC(=O)C(C=N)C(=N)N=C=O

barrier, reaction energy (kJ/mol)
R = mercapto, 346, 141
R = chloro, 356, 133
R = acetoxy, 358, 123
R = propynyl, 360, 159
R = methoxycarbonyl, 362, 173
R = fluoro, 369, 120
R = hydroxy, 369, 121
R = methoxy, 385, 131
R = 4-pyridyl, 413, 144
R = methoxymethyl, 422, 149
R = ethynyl, 425, 161
R = formyl, 436, 191